Calculated reactions, lowest barriers found (gas phase, no zero-point energy; reactants and products apart; closed-shell steps only; from a machine-learned potential)

{
 "reactant": "C/C(=C/N)C1=CCC1F",
 "reactions_kj_mol": [
  {
   "product": "C/C(C=N)=C1/CCC1F",
   "barrier": 133,
   "reaction_energy": -2,
   "error": 3,
   "type": "[1,5] hydrogen shift"
  }
 ]
}

---

{
 "reactant": "C#CN(CCl)OCCN",
 "reactions_kj_mol": [
  {
   "product": "C=C=NCCl.NCC=O",
   "barrier": 107,
   "reaction_energy": -181,
   "error": 3
  },
  {
   "product": "NC1C[C]N(CCl)OC1",
   "barrier": 205,
   "reaction_energy": -60,
   "error": 3
  },
  {
   "product": "ClCN1[C]CNCCO1",
   "barrier": 237,
   "reaction_energy": -15,
   "error": 3
  }
 ]
}

---

{
 "reactant": "Cn1[nH]n(F)occ1N.O=CSNNP",
 "reactions_kj_mol": [
  {
   "product": "CN1NN(F)O[C@@H]([C@H](O)SNNP)C1=N",
   "barrier": 101,
   "reaction_energy": -105,
   "error": 4,
   "type": "addition"
  },
  {
   "product": "Cn1[nH]n(F)occ1NC(O)SNNP",
   "barrier": 162,
   "reaction_energy": -26,
   "error": 4,
   "type": "addition"
  },
  {
   "product": "Cn1c(N)con(F)n1C=O.PNNS",
   "barrier": 164,
   "reaction_energy": -34,
   "error": 4
  }
 ]
}

---

{
 "reactant": "CC(O)C#CCl.NC1=CC1O",
 "reactions_kj_mol": [
  {
   "product": "CC(O)=C=C(Cl)[C@@]1(N)C[C@@H]1O",
   "barrier": 104,
   "reaction_energy": -233,
   "error": 3,
   "type": "addition"
  },
  {
   "product": "C[C@@H](O)/C=C(\\Cl)[C@@H]1C(=N)[C@@H]1O",
   "barrier": 165,
   "reaction_energy": -210,
   "error": 3,
   "type": "addition"
  }
 ]
}

---

{
 "reactant": "B1CC=CC1.FC1CC=N1",
 "reactions_kj_mol": [
  {
   "product": "F[C@@H]1CCN1[C@H]1C=CBC1",
   "barrier": 154,
   "reaction_energy": -111,
   "error": 3,
   "type": "addition"
  }
 ]
}

---

{
 "reactant": "C[Si]1(C(=O)O)CNC(=S)SS1",
 "reactions_kj_mol": [
  {
   "product": "C[Si]1(C(=O)O)CN=C(S)SS1",
   "barrier": 153,
   "reaction_energy": 39,
   "error": 3,
   "type": "[1,3] hydrogen shift"
  },
  {
   "product": "C[Si](CN=C=S)(SS)C(=O)O",
   "barrier": 213,
   "reaction_energy": 32,
   "error": 4
  },
  {
   "product": "C[Si]12CN(C(=S)SS1)C2(O)O",
   "barrier": 230,
   "reaction_energy": 172,
   "error": 3
  },
  {
   "product": "C[Si]12CN=C(SS1)SC2(O)O",
   "barrier": 237,
   "reaction_energy": 206,
   "error": 3
  },
  {
   "product": "C[Si]1(SS)CNC(=S)OC1=O",
   "barrier": 257,
   "reaction_energy": 64,
   "error": 3
  }
 ]
}

---

{
 "reactant": "CCN1SCC=C1F",
 "reactions_kj_mol": [
  {
   "product": "C=C.FC1=NSCC1",
   "barrier": 203,
   "reaction_energy": 34,
   "error": 3,
   "type": "loss of ethylene"
  },
  {
   "product": "C/C=N\\C(F)=C/CS",
   "barrier": 254,
   "reaction_energy": -6,
   "error": 9
  },
  {
   "product": "C=C.FC1=CCSN1",
   "barrier": 340,
   "reaction_energy": 97,
   "error": 2,
   "type": "loss of ethylene"
  }
 ]
}

---

{
 "reactant": "CC1(C)NN=C[Si]12CN2",
 "reactions_kj_mol": [
  {
   "product": "C=[NH+][Si-]1C=NNC1(C)C",
   "barrier": 169,
   "reaction_energy": 60,
   "error": 3,
   "type": "ring opening"
  },
  {
   "product": "CC1(C)NN[C][Si]12CN2",
   "barrier": 337,
   "reaction_energy": 167,
   "error": 3,
   "type": "[1,2] hydrogen shift"
  }
 ]
}